Loss of carbon monoxide, calculated reaction energy and barrier (gas phase, electronic energies; products apart; closed-shell steps only; from a machine-learned potential)

(reaction energy, barrier; kcal/mol)
- O=C1C(=S)S[C@H]2C[C@@H]12 → S=C1CC=CS1.[C-]#[O+]: -7 ± 1, 65 ± 2
- CC/C(=N\C(=O)C=O)SC → CC/C(=N\[C]O)SC.[C-]#[O+]: 39 ± 1, 58 ± 1
- C=NC(Cl)C(=O)C=O → C=NC(Cl)[C]O.[C-]#[O+]: 48 ± 1, 63 ± 1
- O=CC(=O)C1COC1 → O[C]C1COC1.[C-]#[O+]: 55 ± 1, 64 ± 1
- CC/C(=N\C(=O)C=O)SC → CCC(N=C=O)SC.[C-]#[O+]: -8 ± 1, 36 ± 1
- N#COC=O → N=C=O.[C-]#[O+]: -23 ± 1, 31 ± 1
- O=[C-]C12O[S+]1C2Br → O=C1SC1Br.[C-]#[O+]: -43 ± 1, 18 ± 2
- CCSN(C)C=O → CCSNC.[C-]#[O+]: 16 ± 1, 83 ± 1